Isomers, calculated energies in kcal/mol (gas phase, no zero-point energy; best shapes found; from a machine-learned potential, ±0.7 kcal/mol)

| isomer | energy |
|---|---|
| OCC(F)C1=C(Br)CSC1 | 0.0 |
| F[C@H]1CO[C@]12CSC[C@@H]2Br | 10.9 |
| C=C([C@H](Br)C=S)[C@H](F)CO | 22.8 |

| isomer | energy |
|---|---|
| C=C(OC)[C@]1(C)CO[C@]1(F)Cl | 0.0 |
| COC1=C[C@]1(C)[C@@](F)(Cl)OC | 33.1 |
| CO[C]/C=C(\C)C(F)(Cl)OC | 45.8 |